Calculated reaction path (gas phase, electronic energies; from a machine-learned potential, ±5 kJ/mol)

C/C(F)=C1\ON1C → CN1C(=O)C1(C)F ([1,3] shift of a group)

Reactant (Å):
C 1.19 1.83 0.83
C 0.04 1.12 0.23
F -0.76 1.86 -0.58
C -0.29 -0.14 0.43
O 0.13 -1.25 1.07
N -1.18 -1.18 0.19
C -0.92 -1.89 -1.06
H 1.83 2.24 0.05
H 1.77 1.14 1.43
H 0.85 2.65 1.46
H -1.61 -1.47 -1.78
H 0.10 -1.76 -1.40
H -1.15 -2.94 -0.91

Transition state (Å), 44 kJ/mol above it:
C 1.04 1.91 0.79
C 0.03 0.97 0.26
F -0.90 1.49 -0.58
C -0.05 -0.35 0.52
O 0.72 -1.18 1.17
N -1.00 -1.32 0.28
C -0.95 -1.84 -1.07
H 1.70 2.27 0.00
H 1.64 1.40 1.54
H 0.55 2.77 1.24
H -1.09 -1.02 -1.77
H 0.04 -2.27 -1.24
H -1.71 -2.61 -1.19

Product (Å), at -211 kJ/mol:
C 0.16 1.66 0.96
C 0.53 0.62 -0.04
F 0.59 1.16 -1.30
C 1.28 -0.65 0.10
O 2.29 -1.30 0.13
N -0.06 -0.71 0.01
C -1.06 -1.44 -0.74
H 0.89 2.46 0.95
H 0.12 1.22 1.96
H -0.82 2.08 0.72
H -1.07 -1.09 -1.78
H -0.80 -2.49 -0.72
H -2.04 -1.29 -0.30

Changing bonds at start, saddle and product (Å; atoms numbered as listed): O5-N6 1.57, 1.93, 2.42; C2-N6 2.60, 2.51, 1.46